Calculated reactions, lowest barriers found (gas phase, no zero-point energy; reactants and products apart; machine-learned potential)

Reactions of CC(=O)OC(C)CP(C)C

| product | barrier (kcal/mol) | reaction energy (kcal/mol) | kind |
|---|---|---|---|
| C=CCP(C)C.CC(=O)O | 50.4 ± 0.7 | 18.0 ± 0.7 | loss of acetic acid |
| C/C=C/P(C)C.CC(=O)O | 64.8 ± 0.7 | 16.1 ± 0.7 | loss of acetic acid |
| C=C(O)OC(C)CP(C)C | 74.4 ± 0.7 | 26.6 ± 0.7 | [1,3] hydrogen shift |
| CC(=O)CP(C)CC(C)O | 82.1 ± 0.7 | 13.7 ± 0.7 |  |
| CC(C)=O.CP(C)CC=O | 91.7 ± 0.7 | 25.9 ± 0.7 | loss of acetone |

Reactions of BCNC.C=NC(=O)Cl

| product | barrier (kcal/mol) | reaction energy (kcal/mol) | kind |
|---|---|---|---|
| C=NC=O.C[NH+]1C[BH-]1Cl | 16.5 ± 0.6 | -41.6 ± 0.6 |  |
| BCNCC/N=C(\O)Cl | 43.4 ± 0.6 | -21.0 ± 0.6 | addition |

Reactions of C=C=C1C=CN1.CC/C(F)=N\C

| product | barrier (kcal/mol) | reaction energy (kcal/mol) | kind |
|---|---|---|---|
| C=C1C2=C[C@H](N2)[C@](F)(CC)N1C | 29.5 ± 0.9 | 0.0 ± 0.9 | [4+2] cycloaddition |
| C=C1C2=C[C@H](N2)N(C)[C@]1(F)CC | 38.5 ± 0.8 | 8.4 ± 0.8 | [4+2] cycloaddition |

Reactions of CCC(C(=S)Cl)=C1CC1

| product | barrier (kcal/mol) | reaction energy (kcal/mol) | kind |
|---|---|---|---|
| C=C(CCl)C(=C=S)CC | 37.2 ± 0.6 | -11.8 ± 0.6 |  |

Reactions of NCOC(F)=C=O

| product | barrier (kcal/mol) | reaction energy (kcal/mol) | kind |
|---|---|---|---|
| C=N.O=CC(=O)F | 21.7 ± 0.6 | -16.3 ± 0.5 |  |
| OC1=C(F)OCN1 | 37.2 ± 0.5 | -13.8 ± 0.5 |  |
| O=C1NCOC1F | 50.3 ± 0.5 | -49.8 ± 0.5 |  |

Reactions of O=NC1=C(S)C(N=O)NN1

| product | barrier (kcal/mol) | reaction energy (kcal/mol) | kind |
|---|---|---|---|
| O=NC1NN/C(=N/O)C1=S | 5.0 ± 0.7 | -12.1 ± 0.8 | [1,5] hydrogen shift |
| N=CC(S)(N=O)C(=N)N=O | 49.4 ± 2.2 | -8.0 ± 0.7 |  |
| O=N[C@H]1N=[NH+]/C(=N\[O-])[C@H]1S | 56.9 ± 0.7 | 8.6 ± 2.1 | hydrogen shift |
| O=Nc1[nH][nH]/c(=N\O)c1S | 76.7 ± 0.8 | -29.4 ± 0.7 | [1,5] hydrogen shift |